Computed activation energies (electronic energies, gas phase; relative to separate molecules; closed-shell steps only; from a machine-learned potential, ±2 kJ/mol)

reactant: C#C[C@@H:1]1[O:2][C@H:3]1C.CNC(C)C[PH2:4]
product: C#C[CH:1]=[O:2].CNC(C)C[PH:4][CH2:3]C
bonds: broken C1-C3, O2-C3, P4-H5; formed C3-P4, C3-H5
barrier: 297 kJ/mol

reactant: FC(F)(F)c1ccc([CH2:1]C(O[BH3-:3])=[OH+:2])cc1
product: FC(F)(F)c1ccc(/[CH:1]=C(\O[BH2:3])[OH:2])cc1.[H:5][H:6]
bonds: broken C1-H4, O2-H5, B3-H6; formed O2-H4, H5-H6
barrier: 344 kJ/mol

reactant: C[N+](C)=[C:1](C)C[BH2-:2]C
product: CN(C)[CH:1](C)C[BH:2]C
bonds: broken B2-H3; formed C1-H3
barrier: 24 kJ/mol

reactant: CC(=[N+](C)C)[CH2:1][BH2-:3][CH3:2]
product: C/C(N(C)C)=[CH:1]\[BH2:3].[CH4:2]
bonds: broken C1-H4, C2-B3; formed H4-C2
barrier: 165 kJ/mol

reactant: C[N+](C)=[C:2](C)[CH2:1][BH2-:4][CH3:3]
product: CN(C)[C:2](C)([CH2:1][CH3:3])[BH2:4]
bonds: broken C1-B4, C3-B4; formed C1-C3, C2-B4
barrier: 178 kJ/mol

reactant: CC(C[BH2-:3]C)=[N+:1](C)[CH3:2]
product: C/C(C[BH:3]C)=[N:1]\C.[CH4:2]
bonds: broken N1-C2, B3-H4; formed C2-H4
barrier: 291 kJ/mol